Easiest reactions found, calculated (gas phase, electronic energies; products apart; closed-shell steps only; ±0.6 kcal/mol)

reactant: CCC/C(=C\O)C(C)C
product: C=C.C=C(CO)C(C)C
reaction energy: 30.1 kcal/mol
barrier: 63.7 kcal/mol

reactant: CCC/C(=C\O)C(C)C
product: C=C(C=O)C(C)C.CC
reaction energy: 10.3 kcal/mol
barrier: 68.2 kcal/mol

reactant: CCC/C(=C\O)C(C)C
product: CCC[C@@H]1[C@@H](C)C[C@H]1O
reaction energy: 3.6 kcal/mol
barrier: 114.8 kcal/mol

reactant: CCC/C(=C\O)C(C)C
product: CC(C)[C@H]1CCC[C@@H]1O
reaction energy: -13.6 kcal/mol
barrier: 123.7 kcal/mol

---

reactant: CC(=O)C/N=C(\O)S
product: CC1(O)CN1C(=O)S
reaction energy: 12.5 kcal/mol
barrier: 18.6 kcal/mol

reactant: CC(=O)C/N=C(\O)S
product: CC(=O)CNC(O)=S
reaction energy: -17.0 kcal/mol
barrier: 27.5 kcal/mol

reactant: CC(=O)C/N=C(\O)S
product: CC(O)/C=N\C(=O)S
reaction energy: 3.2 kcal/mol
barrier: 35.6 kcal/mol

reactant: CC(=O)C/N=C(\O)S
product: CC(=O)CN=C=O.S
reaction energy: 0.9 kcal/mol
barrier: 50.1 kcal/mol

reactant: CC(=O)C/N=C(\O)S
product: C/C(O)=C\N=C(/O)S
reaction energy: 10.9 kcal/mol
barrier: 65.4 kcal/mol